Lowest calculated barriers found (electronic energies, gas phase; closed-shell steps only; machine-learned potential, ±0.02 eV)

reaction, reaction energy, barrier (eV)
CC1CO/C(=C\F)C1 -> CC(C=O)C/C=C/F | 0.02 | 3.79